Calculated relative energies of isomers, kcal/mol (electronic energies, gas phase; best shapes found; machine-learned potential, ±0.6 kcal/mol)

| isomer | energy |
|---|---|
| C[C@@H]1NC(=S)[C@@H](N)CS1 | 0 |
| C[C@@H]1N[C@]2(S)[C@@H](N)[C@@H]2S1 | 27 |
| C/C=N/[C@]1(S)[C@@H](N)[C@@H]1S | 38 |
| C/C=N\[C@]1(S)[C@@H](N)[C@@H]1S | 42 |
| C[C@@H]1[NH2+][C@]2([S-])[C@@H](N)[C@@H]2S1 | 46 |

| isomer | energy |
|---|---|
| O=C=CN([SiH3])CNC=S | 0 |
| C=NC(S)C(=O)/C=N\[SiH3] | 5 |
| O=C=CN([SiH3])C/N=C/S | 10 |